Computed reactions, easiest found (gas phase, electronic energies; relative to the pair in contact; products in contact; machine-learned potential)

Reactant: O=C(Cl)CCc1ccccc1.[C-]#N
Product: C#N.O=C=CCc1ccccc1.[Cl-]
Barrier: 3.0 ± 0.9 kcal/mol
Reaction energy: -12.2 ± 0.9 kcal/mol

Reactant: O=C(Cl)CCc1ccccc1.[C-]#N
Product: N#CC1C=C[CH-]C=C1CCC(=O)Cl
Barrier: 26.1 ± 0.9 kcal/mol
Reaction energy: 20.8 ± 0.9 kcal/mol

Reactant: O=C(Cl)CCc1ccccc1.[C-]#N
Product: N#CC1(CCC(=O)Cl)C=C[CH-]C=C1
Barrier: 27.2 ± 0.9 kcal/mol
Reaction energy: 18.0 ± 0.9 kcal/mol


Reactant: O=C(Cl)CCO.O=[N+]=O
Product: O=C(Cl)CCO[N+](=O)O
Barrier: 51.3 ± 0.7 kcal/mol
Reaction energy: 5.5 ± 0.6 kcal/mol

Reactant: O=C(Cl)CCO.O=[N+]=O
Product: O=C(Cl)O[N+](=O)CCO
Barrier: 57.9 ± 0.7 kcal/mol
Reaction energy: -11.3 ± 0.6 kcal/mol


Reactant: O=C(Cl)CCCO.[BH4-]
Product: B.O=CCCCO.[Cl-]
Barrier: 12.8 ± 0.6 kcal/mol
Reaction energy: -0.5 ± 0.6 kcal/mol

Reactant: O=C(Cl)CCCO.[BH4-]
Product: BO[C-](Cl)CCCO.[H][H]
Barrier: 75.9 ± 2.1 kcal/mol
Reaction energy: 34.9 ± 0.6 kcal/mol


Reactant: O=C(Cl)CCl.[C-]#N
Product: [C-]#[N+]C(=O)CCl.[Cl-]
Barrier: 3.3 ± 0.5 kcal/mol
Reaction energy: -6.1 ± 0.5 kcal/mol

Reactant: O=C(Cl)CCl.[C-]#N
Product: C#N.[O-]/C(Cl)=C/Cl
Barrier: 6.2 ± 0.5 kcal/mol
Reaction energy: -2.9 ± 0.5 kcal/mol

Reactant: O=C(Cl)CCl.[C-]#N
Product: N#CCC(=O)Cl.[Cl-]
Barrier: 6.8 ± 0.5 kcal/mol
Reaction energy: -37.1 ± 0.5 kcal/mol